Lowest calculated barriers found (gas phase, electronic energies; products in contact; from a machine-learned potential)

Reactant: N/C(CS)=C(/Cl)ON1NS1
Product: NC(CS)(C(=O)Cl)N1NS1
Barrier: 5.5 ± 0.7 kcal/mol
Reaction energy: -47.1 ± 0.7 kcal/mol

Reactant: N/C(CS)=C(/Cl)ON1NS1
Product: N/C(CS)=C(\[O-])Cl.N1=[NH+]S1
Barrier: 6.0 ± 0.7 kcal/mol
Reaction energy: -8.8 ± 2.1 kcal/mol